Retro-[2+1] cycloaddition: 4 computed examples (gas phase, electronic energies; products apart; from a machine-learned potential)

barrier, reaction energy in kJ/mol
CP(Cl)C1CC1=O → C=CP(C)Cl.[C-]#[O+]: 124 ± 2, -67 ± 2
C/C=C(/N)C1(N=O)CO1 → C/C=C(/N)C#[N+][O-].C=O: 119 ± 9, -6 ± 3
C[C@]12CB(N)S[C@H]1C2=O → CC1=CSB(N)C1.[C-]#[O+]: 155 ± 9, -91 ± 3
COC1(F)OC1=O → COC(=O)F.[C-]#[O+]: 59 ± 2, -155 ± 2